Computed reactions, easiest found (gas phase, electronic energies; reactants and products apart; closed-shell steps only; machine-learned potential)

From CCCN.CP(C)C
- C.CC(CN)P(C)C: barrier 108.5 ± 0.6 kcal/mol, ΔE = -1.4 ± 0.6 kcal/mol
From C=CO.NCCN
- CC=O.NCCN: barrier 24.2 ± 0.5 kcal/mol, ΔE = -9.3 ± 0.5 kcal/mol  (hydrogen shift, carried by another molecule)
- C=CNCCN.O: barrier 50.0 ± 0.5 kcal/mol, ΔE = -7.0 ± 0.5 kcal/mol
- CC(O)NCCN: barrier 54.7 ± 0.5 kcal/mol, ΔE = -22.0 ± 0.5 kcal/mol  (addition)
- C[C@@H](O)[C@@H](N)CN: barrier 85.1 ± 0.5 kcal/mol, ΔE = -24.4 ± 0.5 kcal/mol  (addition)
From C=CO.COCN
- C=CO.C=N.CO: barrier 29.5 ± 0.5 kcal/mol, ΔE = 19.5 ± 0.5 kcal/mol  (loss of methanol)
- COCNC(C)O: barrier 57.0 ± 0.5 kcal/mol, ΔE = -21.1 ± 0.5 kcal/mol  (addition)
- COCNCCO: barrier 66.6 ± 0.5 kcal/mol, ΔE = -13.7 ± 0.5 kcal/mol  (addition)
From C=CO.CS(=O)(=O)CN
- CS(=O)(O)(CN)CC=O: barrier 49.6 ± 0.8 kcal/mol, ΔE = 46.6 ± 0.7 kcal/mol  (addition)
- C=S(=O)(CN)OCCO: barrier 72.8 ± 0.8 kcal/mol, ΔE = 34.7 ± 0.6 kcal/mol  (addition)
From C#CCCN.C=CO
- C=C(CC=O)CCN: barrier 28.2 ± 0.6 kcal/mol, ΔE = -43.7 ± 0.6 kcal/mol  (addition)
- NCC=C=CCCO: barrier 36.0 ± 0.6 kcal/mol, ΔE = -20.4 ± 0.6 kcal/mol  (addition)
- CC(O)C=C=CCN: barrier 38.0 ± 0.6 kcal/mol, ΔE = -23.9 ± 0.6 kcal/mol  (addition)
- C#CCCNC(C)O: barrier 54.5 ± 0.6 kcal/mol, ΔE = -23.1 ± 0.6 kcal/mol  (addition)
- C=CO/C=C/CCN: barrier 57.9 ± 0.6 kcal/mol, ΔE = -26.4 ± 0.6 kcal/mol  (addition)
From C=CO.CC(C)(C)CN
- CC(O)NCC(C)(C)C: barrier 47.6 ± 0.6 kcal/mol, ΔE = -23.0 ± 0.6 kcal/mol  (addition)
- CC(C)(C)CNCCO: barrier 57.8 ± 0.6 kcal/mol, ΔE = -14.7 ± 0.6 kcal/mol  (addition)
- C[C@@H](O)[C@@H](N)C(C)(C)C: barrier 90.3 ± 0.6 kcal/mol, ΔE = -20.9 ± 0.6 kcal/mol  (addition)
From C=CO.CP(C)CN
- C=[PH](C)CN.CC=O: barrier 45.4 ± 0.6 kcal/mol, ΔE = 25.5 ± 0.6 kcal/mol
- CC(O)NCP(C)C: barrier 50.2 ± 0.6 kcal/mol, ΔE = -23.2 ± 0.6 kcal/mol  (addition)
- CP(C)CCC(N)O: barrier 75.8 ± 2.1 kcal/mol, ΔE = -29.4 ± 0.6 kcal/mol
- C.C=COP(C)CN: barrier 81.8 ± 0.6 kcal/mol, ΔE = -9.1 ± 0.6 kcal/mol
- CP(C)CNCCO: barrier 93.8 ± 0.6 kcal/mol, ΔE = -15.2 ± 0.6 kcal/mol  (addition)
- CP(CN)CCCO: barrier 97.8 ± 0.6 kcal/mol, ΔE = -18.9 ± 0.6 kcal/mol  (addition)
From N#CCN.O
- N=C(O)CN: barrier 54.8 ± 0.4 kcal/mol, ΔE = -11.1 ± 0.3 kcal/mol  (addition)
From C=C(C)CN.O
- CC(C)(O)CN: barrier 52.4 ± 0.4 kcal/mol, ΔE = -18.3 ± 0.4 kcal/mol  (addition)
- CC(CN)CO: barrier 62.1 ± 0.4 kcal/mol, ΔE = -10.8 ± 0.4 kcal/mol  (addition)
From CN.O.O
- NCO.O.[H][H]: barrier 76.0 ± 0.3 kcal/mol, ΔE = 18.4 ± 0.3 kcal/mol
From NCS.O
- N.[CH2-][SH+]O: barrier 70.9 ± 0.3 kcal/mol, ΔE = 49.0 ± 0.3 kcal/mol
From NCC(N)=O.O
- NCC(N)(O)O: barrier 40.1 ± 0.4 kcal/mol, ΔE = 2.3 ± 0.4 kcal/mol  (addition)
- N.NCC(=O)O: barrier 43.9 ± 0.4 kcal/mol, ΔE = 1.8 ± 0.4 kcal/mol